Reactions found by calculation (electronic energies, gas phase; products apart; closed-shell steps only; ±0.7 kcal/mol)

reactant: CCC[C:1](C)([CH3:2])/[C:3](Cl)=C/O
product: CCC[C:1](C)=[CH2:2].O/C=[CH:3]\Cl
bonds: broken C1-C3, C2-H4; formed C3-H4
barrier: 113 kcal/mol
reaction energy: 26 kcal/mol

reactant: CC(C)(C[CH2:1]C)/[C:2](Cl)=[CH:3]/O
product: CC1(C)C[C@H:1](C)[C@@H:3](O)[C@@H:2]1Cl
bonds: broken C1-H4; formed C1-C3, C2-H4
barrier: 113 kcal/mol
reaction energy: -12 kcal/mol